Loss of ethanol: 5 computed examples (gas phase, electronic energies; products apart; closed-shell steps only; machine-learned potential, ±3 kJ/mol)

(reaction energy; kJ/mol)
- CCO[C@@](C)(O)[C@@](C)(S)Cl → CC(=O)C(C)(S)Cl.CCO: 56
- C[C@@H](O)[C@@H](C)/C=C\S → C/C=C/C=S.CCO: 83
- C[C@@H](O)[C@@H](C)/C=C\S → C/C=C\C=S.CCO: 91
- CCO[C@@](C)(O)[C@@](C)(S)Cl → C=C(O)C(C)(S)Cl.CCO: 107
- C#CC(Cl)(OCC)C(C)C → C#CC(Cl)=C(C)C.CCO: 62